Loss of hydrogen, calculated barrier (electronic energies, gas phase; closed-shell steps only)

barrier in kcal/mol
[BH3-]O/C(C)=[NH+]\B(O)O → CC1=[NH+]B(O)O[BH2-]O1.[H][H]: 40.9 ± 0.6
C/C(P)=C/N → CC(=P)C=N.[H][H]: 54.2 ± 0.4
C[C@@H](CN)[C@@H](C)N=N → CC(=[N+]=[N-])C(C)CN.[H][H]: 58.5 ± 0.6
CC1C(N)=C1P → CC1C(=N)C1=P.[H][H]: 61.0 ± 0.4
N#CN/C=C\O → N#C/N=C/C=O.[H][H]: 76.6 ± 0.5
CCC(N)(CC)[SiH2]O → CC[C@@]1(N)CC[Si@@H]1O.[H][H]: 82.9 ± 0.6
CC(C)C1(Cl)C[SiH2]CC1=S → C[C@@H]1C[Si@@H]2CC(=S)[C@@]1(Cl)C2.[H][H]: 84.3 ± 0.7
C[SiH]1C=NC1 → C=[Si]1C=NC1.[H][H]: 88.8 ± 0.4
CCO/C=C/CO → CCO/C=C/C=O.[H][H]: 95.2 ± 0.3
C/C(P)=C/N → C=C(P)C=N.[H][H]: 102.6 ± 0.3
CCCC(C)P → CC1CCCP1.[H][H]: 104.6 ± 0.5
NCCC(F)Br → N=CCC(F)Br.[H][H]: 107.0 ± 0.4